Easiest reactions found, calculated (gas phase, no zero-point energy; relative to separate molecules; ±1.1 kcal/mol)

reaction, barrier, reaction energy (kcal/mol)
C=C/C=C/OC.N#COc1ccccc1>>CO[C@H]1C=CC[C@@]2(OC#N)C=CC=C[C@@H]12,37.5,-8.2
C=C/C=C/OC.N#COc1ccccc1>>COC/C=C/Cc1ccccc1OC#N,74.4,-17.1